Computed reactions, easiest found (gas phase, no zero-point energy; relative to separate molecules; products apart, ions in contact; closed-shell steps only)

# [N-]=[N+]=NC([O-])(F)Cc1ccco1

| product | barrier (kcal/mol) | reaction energy (kcal/mol) |
|---|---|---|
| F.[N-]=[N+]=N/C([O-])=C/c1ccco1 | 13.1 ± 0.8 | -6.3 ± 0.8 |
| N#N.[O-]/C(F)=N/Cc1ccco1 | 47.8 ± 0.8 | -55.8 ± 0.8 |
| C=C([O-])N=[N+]=[N-].Fc1ccco1 | 49.9 ± 0.8 | 29.1 ± 0.8 |
| O=C(CF)c1ccco1.[N-]=[N+]=[N-] | 62.6 ± 0.8 | 14.6 ± 0.8 |

# C=C1CN1.N=C(N)CF

| product | barrier (kcal/mol) | reaction energy (kcal/mol) |
|---|---|---|
| NC(N)(CF)CC1=NC1 | 21.1 ± 0.6 | -20.4 ± 0.6 |
| CC1(N/C(N)=C/F)CN1 | 36.1 ± 0.6 | -20.6 ± 0.6 |
| NC(CF)NCC1=NC1 | 47.3 ± 0.6 | -8.9 ± 0.6 |

# CN(C=O)C(=N)C(C)(O)O

| product | barrier (kcal/mol) | reaction energy (kcal/mol) |
|---|---|---|
| CC(=O)O.CN([C]N)C=O | 33.4 ± 0.7 | 21.6 ± 0.7 |
| C=C(O)C(=N)N(C)C=O.O | 69.2 ± 0.7 | 19.6 ± 0.7 |
| CNC(=N)C(C)(O)O.[C-]#[O+] | 81.7 ± 0.7 | 5.9 ± 0.7 |

# C[C@H]1C[C@@H](C)[C@]1(N)C=N

| product | barrier (kcal/mol) | reaction energy (kcal/mol) |
|---|---|---|
| C/C=C(\N)C=N.C=CC | 72.8 ± 2.1 | 17.8 ± 0.6 |
| C[C@H]1C[C@@H](C)C1=N.[C-]#[NH+].[H][H] | 97.4 ± 0.7 | 55.5 ± 0.6 |

# CC(C)(C)C(C#[O+])[N+](=O)[O-]

| product | barrier (kcal/mol) | reaction energy (kcal/mol) |
|---|---|---|
| CC(C)(C)C(=C=O)[N+](=O)O | 41.6 ± 0.8 | -8.2 ± 0.8 |

# C=C1CP1CS.CC(=O)SC=N

| product | barrier (kcal/mol) | reaction energy (kcal/mol) |
|---|---|---|
| C=C1CP1CSC(C)=O.N=CS | 35.8 ± 0.9 | -2.3 ± 0.8 |
| C=C1CP1CSC(C)(O)SC=N | 41.5 ± 0.8 | -3.4 ± 0.8 |
| CC(=O)CC1(NC=S)CP1CS | 52.4 ± 0.8 | -35.2 ± 0.8 |

# CC1=NCCC(C(N)N)=C1

| product | barrier (kcal/mol) | reaction energy (kcal/mol) |
|---|---|---|
| CC1=CC(C(N)N)CC=N1 | 45.3 ± 0.7 | 2.2 ± 0.7 |
| C=N/C(C)=C\C(=C)C(N)N | 47.2 ± 0.7 | 25.4 ± 0.7 |
| CC1=CC(C(N)N)=CCN1 | 51.5 ± 0.7 | 2.8 ± 0.7 |
| CC1=NCCC(C=N)=C1.N | 56.6 ± 0.7 | 12.2 ± 0.7 |

# CCC(CP(F)CCl)N=N

| product | barrier (kcal/mol) | reaction energy (kcal/mol) |
|---|---|---|
| C=CCC.FPCCl.N#N | 56.3 ± 0.7 | -19.5 ± 0.7 |
| C=C.N/N=C/CP(F)CCl | 59.3 ± 0.7 | 22.5 ± 0.7 |
| C=C.N/N=C\CP(F)CCl | 63.6 ± 0.7 | 22.7 ± 0.7 |
| CCC1CP(CCl)N=N1.F | 66.0 ± 0.8 | 11.7 ± 0.7 |
| CCC(C/P=C\Cl)N=N.F | 71.5 ± 0.7 | 39.2 ± 0.7 |

# CCO[C@H](Cl)N(C)[Si@H](O)S

| product | barrier (kcal/mol) | reaction energy (kcal/mol) |
|---|---|---|
| CCOC(Cl)[NH+](C)[SiH](O)[S-] | 29.0 ± 0.7 | 7.5 ± 0.7 |
| C=C.CN([C@H](O)Cl)[Si@H](O)S | 69.7 ± 0.7 | 19.8 ± 0.7 |

# C=C(/C=C(\C)PC)CC

| product | barrier (kcal/mol) | reaction energy (kcal/mol) |
|---|---|---|
| C=C(/C=C(\C)CC)PC | 36.0 ± 0.6 | -0.3 ± 0.6 |
| CC/C(C)=C/C(C)=P/C | 56.4 ± 0.6 | -2.1 ± 0.6 |
| C=C(CC)C/C(C)=P\C | 67.1 ± 0.7 | -0.7 ± 0.6 |
| CC/C(C)=C\C1(C)CP1 | 82.5 ± 0.6 | 0.0 ± 0.6 |

# C=C(C)C1C=C1.NOC1=CCP1

| product | barrier (kcal/mol) | reaction energy (kcal/mol) |
|---|---|---|
| C=C(C)[C@H]1C[C@H]1[C@H]1CP=C1ON | 18.9 ± 0.8 | -57.8 ± 0.8 |
| C=C(C)[C@H]1C[C@H]1[C@@H]1CP=C1ON | 22.7 ± 0.8 | -55.8 ± 0.8 |
| CC(C)(C1C=C1)C1CP=C1ON | 22.8 ± 0.8 | -30.6 ± 0.8 |
| C=C(C)[C@H]1C[C@@H]1[C@]1(ON)C=CP1 | 26.4 ± 0.8 | -46.8 ± 0.8 |
| C[C@H](C[C@H]1CP=C1ON)C1C=C1 | 26.9 ± 0.8 | -28.4 ± 0.8 |
| C[C@H](C[C@@]1(ON)C=CP1)C1C=C1 | 34.9 ± 0.8 | -16.9 ± 0.8 |

# CC1N=C1CCN

| product | barrier (kcal/mol) | reaction energy (kcal/mol) |
|---|---|---|
| C=CC1=NC1C.N | 58.8 ± 0.5 | 14.1 ± 0.5 |
| CC(C#N)CCN | 59.9 ± 2.1 | -37.0 ± 0.5 |
| C=C.N#CCCN | 73.7 ± 0.5 | -10.5 ± 0.5 |
| C/C=N\C=C/CN | 73.7 ± 2.1 | -12.0 ± 0.5 |
| C=N.CC1=NC1C | 103.1 ± 0.5 | 22.4 ± 0.5 |
| C.NC/C=C1C=N/1 | 103.4 ± 0.5 | 36.9 ± 0.5 |